Calculated reactions, lowest barriers found (gas phase, no zero-point energy; products apart; closed-shell steps only)

reaction, reaction energy, barrier (kcal/mol)
C[C@@]1(O)C[C@H](N)C1 >> CC1=CC(N)C1.O  +18.1 ± 0.5  72.3 ± 0.5
C[C@@]1(O)C[C@H](N)C1 >> CC(=O)CC(C)N  -18.2 ± 0.5  74.2 ± 0.5
C[C@@]1(O)C[C@H](N)C1 >> C=C(C)O.C=CN  +15.3 ± 0.5  79.2 ± 0.5
C[C@@]1(O)C[C@H](N)C1 >> CC(C)(O)CC=N  -10.7 ± 0.5  89.0 ± 0.5
C[C@@]1(O)C[C@H](N)C1 >> C.NC1CC(=O)C1  +9.0 ± 0.5  89.2 ± 0.5
C/C(=C/O)OCF >> CC(C=O)OCF  -5.1 ± 0.5  75.5 ± 0.5
C=C(/N=C(\C)CC=O)ON >> C=C(CC=O)/N=C(\C)ON  -10.8 ± 0.7  34.8 ± 0.7
C=C(/N=C(\C)CC=O)ON >> C=C=NC(C)CC=O.N=O  +37.2 ± 2.1  59.1 ± 0.7
C=C(/N=C(\C)CC=O)ON >> C=C=NC(=C)CC=O.NO  +27.4 ± 0.7  60.2 ± 0.7